Computed reactant, transition state and product (gas phase, electronic energies; from a machine-learned potential, ±0.8 kcal/mol)

CP([C@H](Cl)CN)[C@H](F)NCS → CP([C@H](Cl)CN)[C@H](F)[NH2+]C[S-] ([1,3] hydrogen shift)

Start (Å)
C 0.859 -0.774 1.621
P -0.378 -0.880 0.260
C 0.792 -0.915 -1.179
Cl -0.177 -0.592 -2.658
C 1.498 -2.259 -1.323
N 2.437 -2.367 -2.424
C -0.833 0.918 0.171
F 0.313 1.726 -0.068
N -1.502 1.320 1.345
C -2.057 2.666 1.329
S -3.493 2.814 0.240
H 0.339 -0.613 2.565
H 1.380 -1.726 1.710
H 1.584 0.024 1.464
H 1.510 -0.098 -1.114
H 2.040 -2.454 -0.395
H 0.745 -3.041 -1.428
H 1.964 -2.175 -3.298
H 3.171 -1.677 -2.331
H -1.484 1.080 -0.688
H -0.934 1.180 2.170
H -1.353 3.416 0.963
H -2.341 2.925 2.344
H -4.251 1.929 0.898

Saddle point (Å), 36.9 kcal/mol above the start
C 0.802 -0.880 1.619
P -0.447 -0.798 0.270
C 0.688 -0.868 -1.194
Cl -0.297 -0.493 -2.644
C 1.335 -2.244 -1.348
N 2.202 -2.413 -2.496
C -0.705 1.046 0.254
F 0.486 1.746 0.399
N -1.621 1.454 1.300
C -2.030 2.914 1.244
S -3.620 2.699 0.411
H 0.340 -0.579 2.561
H 1.121 -1.913 1.740
H 1.666 -0.246 1.430
H 1.449 -0.088 -1.137
H 1.919 -2.439 -0.447
H 0.547 -2.997 -1.394
H 1.686 -2.245 -3.349
H 2.963 -1.748 -2.472
H -1.157 1.349 -0.693
H -1.325 1.143 2.222
H -1.282 3.488 0.704
H -2.107 3.276 2.267
H -2.783 1.262 0.926

Product (Å), +29.7 kcal/mol from the start
C 0.820 -0.884 1.584
P -0.469 -0.797 0.273
C 0.617 -0.880 -1.226
Cl -0.388 -0.441 -2.640
C 1.210 -2.275 -1.423
N 2.091 -2.428 -2.562
C -0.722 1.046 0.258
F 0.459 1.752 0.310
N -1.500 1.496 1.430
C -2.049 2.955 1.252
S -3.361 2.866 0.089
H 0.370 -0.665 2.552
H 1.195 -1.905 1.640
H 1.650 -0.202 1.407
H 1.409 -0.131 -1.171
H 1.770 -2.534 -0.522
H 0.394 -2.992 -1.514
H 1.600 -2.213 -3.420
H 2.876 -1.794 -2.500
H -1.301 1.363 -0.613
H -0.950 1.370 2.282
H -1.178 3.538 0.954
H -2.344 3.231 2.266
H -2.368 0.950 1.468

Bond lengths, start to saddle to product (Å; atoms in order): S11-H24 1.34, 1.74, 2.56; N9-H24 2.85, 1.24, 1.03